Lowest calculated barriers found (electronic energies, gas phase; products apart)

{
  "reactant": "O=CCCC(=O)[N+](=O)[O-]",
  "reactions_kcal_mol": [
    {
      "product": "O=NOC1CCC(=O)O1",
      "reaction_energy": -23.4,
      "barrier": 22.4,
      "error": 0.6
    },
    {
      "product": "O=CCCC(=O)ON=O",
      "reaction_energy": -12.7,
      "barrier": 29.1,
      "error": 0.6,
      "type": "[1,2] shift of a group"
    },
    {
      "product": "O=C=CCC=O.O=NO",
      "reaction_energy": 19.5,
      "barrier": 41.0,
      "error": 0.6
    },
    {
      "product": "O=C1CCC(=O)N(O)O1",
      "reaction_energy": -14.4,
      "barrier": 54.4,
      "error": 2.1
    },
    {
      "product": "O=CC1CC1=O.O=NO",
      "reaction_energy": 38.0,
      "barrier": 54.7,
      "error": 0.6
    }
  ]
}


{
  "reactant": "CCC(=O)CCC(=O)P(C)C",
  "reactions_kcal_mol": [
    {
      "product": "CCC1(O)CC=C(P(C)C)O1",
      "reaction_energy": 6.7,
      "barrier": 44.9,
      "error": 0.8
    },
    {
      "product": "CC/C(O)=C\\CC(=O)P(C)C",
      "reaction_energy": 14.3,
      "barrier": 71.4,
      "error": 0.8,
      "type": "[1,3] hydrogen shift"
    },
    {
      "product": "C/C=C(\\O)CCC(=O)P(C)C",
      "reaction_energy": 12.9,
      "barrier": 76.1,
      "error": 0.8,
      "type": "[1,3] hydrogen shift"
    },
    {
      "product": "C[C@H]1C(=O)CC[C@@]1(O)P(C)C",
      "reaction_energy": -1.4,
      "barrier": 87.3,
      "error": 0.8
    },
    {
      "product": "CC.CP(C)C(=O)CC=C=O",
      "reaction_energy": 32.7,
      "barrier": 91.5,
      "error": 0.8,
      "type": "loss of ethane"
    }
  ]
}